[1,2] shift of a group, calculated (electronic energies, gas phase; closed-shell steps only; machine-learned potential)

(barrier, reaction energy; kcal/mol)
N#Cc1ccc(C2=CC(=O)OC2([O-])F)cc1 → N#Cc1ccc(C2(F)C=C([O-])OC2=O)cc1: 10 ± 1, 5 ± 1
B[C@H]1N[C@H](C)[C@H]1C → C[C@H]1[BH2-]C=[NH+][C@@H]1C: 12 ± 1, -24 ± 1
C[C@]12CC=C1[C@H](O)ONS2 → CC12CC=C1C(O)OS2=N: 35 ± 2, -8 ± 1
NC1=N[C-](S)O[S+]1Cl → NC1(Cl)N=C(S)OS1: 46 ± 1, 31 ± 1
CC(C)[SiH](C)N=O → C/[SiH]=[N+](/[O-])C(C)C: 57 ± 2, 9 ± 2
CC(NS)SN → CC(NS)[NH2+][S-]: 58 ± 1, 11 ± 1
FC1=C=NC=CS1 → F[S+]1C#C[N-]C=C1: 62 ± 1, 30 ± 1
CC1(C)CSNCO1 → CC1(C)C[NH+]([S-])CO1: 64 ± 2, 18 ± 1
FC1CNOCO1 → [O-][NH+]1COC(F)C1: 65 ± 2, 19 ± 1
CC/C(=C/C1CN1C)ON → CC/C(=C/C1CN1C)[NH2+][O-]: 74 ± 2, 14 ± 1